Isomers by computed energy, kcal/mol (gas phase, no zero-point energy; best shapes found; ±0.7 kcal/mol)

CC1=NCO[C@H](C)[C@H]1Br  0.0
C=C1NCO[C@H](C)[C@H]1Br  9.1
C=NC(=C)[C@H](Br)[C@@H](C)O  19.6
C=C=NCOC(C)CBr  33.5

---

C=C(C(=O)F)C1(Cl)C=CNO1  0.0
N=C[C@H]1O[C@]1(Cl)C1=C(F)OC1  25.4
FC1=C(C2(Cl)C=CNO2)CO1  37.8

---

CC1(CO)CCSCN1  0.0
C=NC(C)(CO)CCS  19.5
C=C(CO)CCSCN  20.8
C=CC(C)(CO)NCS  26.2
CC1([CH-]O)CCSC[NH2+]1  70.1

---

CC/C=C(/C)[BH2-]N1[S+]=N/C(=N\Cl)C1=N  0.0
CC/C=C(/C)[BH2-]N1SN=C2C1=[NH+]N2Cl  31.4
CC/C=C(/C)[BH2-]N1SN=C2N=[NH+]C21Cl  34.9
CC/C=C(/C)[BH2-][N+]#CNN(Cl)C#[N+][S-]  54.5